Loss of hydrogen sulfide: 6 computed examples (gas phase, electronic energies; products apart; closed-shell steps only; ±0.6 kcal/mol)

reaction energy, barrier in kcal/mol
- C[C@](CCO)(N=O)[C@](C)(O)S → CC(=O)C(C)(CCO)N=O.S: 9.0, 46.9
- C[C@@]1(CCS)C(=O)[C@@H]1C(N)=O → C=C[C@]1(C)C(=O)[C@@H]1C(N)=O.S: 22.2, 76.4
- NC(=S)/C(S)=N/CCO → NC(=S)C1=NCCO1.S: 6.3, 55.2
- C/N=C(\CS)COC → C=NC(=C)COC.S: 21.0, 59.6
- CC(=N)C(O)(S)CCS → C=CC(O)(S)C(C)=N.S: 22.6, 77.4
- CC(C)(C=O)NNS → CC(C)(C=O)N=N.S: 4.6, 36.5